Easiest reactions found, calculated (gas phase, no zero-point energy; reactants and products apart; from a machine-learned potential)

reactant: C[C@H]1[BH2-][C@]12C(F)=[N+]2CO
product: B[C@H](C)[C@H]1N=C1F.C=O
barrier: 0.91 ± 0.03 eV
reaction energy: -0.51 ± 0.03 eV

---

reactant: C[C@H](F)[C@]1([C@](C)(S)Br)C=CS1
product: C[C@H](F)/C(=C\C=S)[C@](C)(S)Br
barrier: 1.34 ± 0.03 eV
reaction energy: -0.02 ± 0.03 eV

reactant: C[C@H](F)[C@]1([C@](C)(S)Br)C=CS1
product: C[C@H](F)/C(=C/C=S)[C@](C)(S)Br
barrier: 1.35 ± 0.03 eV
reaction energy: -0.03 ± 0.03 eV

reactant: C[C@H](F)[C@]1([C@](C)(S)Br)C=CS1
product: Br.CC(=S)[C@@]1([C@H](C)F)C=CS1
barrier: 1.61 ± 0.03 eV
reaction energy: 0.52 ± 0.04 eV

reactant: C[C@H](F)[C@]1([C@](C)(S)Br)C=CS1
product: CC(=S)C1(C(C)F)C[CH-][S+]1Br
barrier: 1.72 ± 0.04 eV
reaction energy: 0.76 ± 0.03 eV

reactant: C[C@H](F)[C@]1([C@](C)(S)Br)C=CS1
product: C=C[C@]1([C@](C)(S)Br)C=CS1.F
barrier: 2.69 ± 0.03 eV
reaction energy: 0.55 ± 0.03 eV

reactant: C[C@H](F)[C@]1([C@](C)(S)Br)C=CS1
product: C=C(S)Br.CC(F)C1=CCS1
barrier: 2.71 ± 0.04 eV
reaction energy: 1.03 ± 0.03 eV

reactant: C[C@H](F)[C@]1([C@](C)(S)Br)C=CS1
product: C=CF.CC(S)(Br)C1=CCS1
barrier: 2.78 ± 0.03 eV
reaction energy: 1.01 ± 0.03 eV

---

reactant: C#CC(=C)Br.NCC1=CC1
product: NC[C@]12C=C=C(Br)C[C@H]1C2
barrier: 0.80 ± 0.03 eV
reaction energy: -2.22 ± 0.03 eV

reactant: C#CC(=C)Br.NCC1=CC1
product: NC[C@]12CC(Br)=C=C[C@H]1C2
barrier: 0.82 ± 0.03 eV
reaction energy: -2.22 ± 0.03 eV

reactant: C#CC(=C)Br.NCC1=CC1
product: C#CC(C)(Br)C1(CN)C=C1
barrier: 1.50 ± 0.03 eV
reaction energy: -1.11 ± 0.03 eV

---

reactant: C=C(S)C(=O)/C=C/C
product: C/C=C/C(O)=C1\CS1
barrier: 1.66 ± 0.09 eV
reaction energy: 0.70 ± 0.02 eV

reactant: C=C(S)C(=O)/C=C/C
product: C/C=C/C1(O)CC1=S
barrier: 1.72 ± 0.02 eV
reaction energy: 1.45 ± 0.02 eV

reactant: C=C(S)C(=O)/C=C/C
product: C/C=C/C(=O)C(C)=S
barrier: 2.57 ± 0.02 eV
reaction energy: -0.05 ± 0.02 eV

reactant: C=C(S)C(=O)/C=C/C
product: C=C1SC(CC)C1=O
barrier: 2.73 ± 0.03 eV
reaction energy: -0.14 ± 0.02 eV

reactant: C=C(S)C(=O)/C=C/C
product: C=C/C=C(\O)C(=C)S
barrier: 2.95 ± 0.02 eV
reaction energy: 0.43 ± 0.02 eV